Computed reactions, easiest found (gas phase, electronic energies; reactants and products apart; from a machine-learned potential)

**C=C1CCN1O.O=N[C@@H]1C[C@@H]1Cl**
  ON1CC[C@@H]1CO/N=C1/C[C@@H]1Cl   Ea = 171 ± 9 kJ/mol; reaction energy -68 ± 4 kJ/mol  (addition)
**COC/C=C/C(O)CN**
  C=CCC(O)CN.C=O   Ea = 209 ± 3 kJ/mol; reaction energy 30 ± 3 kJ/mol  (loss of formaldehyde)
  C=N.COCC/C=C/O   Ea = 222 ± 3 kJ/mol; reaction energy 87 ± 3 kJ/mol
  COCC[C@@H]1O[C@H]1CN   Ea = 293 ± 3 kJ/mol; reaction energy 38 ± 3 kJ/mol
  COC/C=C/C=C\N.O   Ea = 295 ± 3 kJ/mol; reaction energy 19 ± 3 kJ/mol  (loss of water)
**COC1=C(S)C(N)(O)N1**
  COC(=N)/C(S)=C(/N)O   Ea = 60 ± 3 kJ/mol; reaction energy -148 ± 3 kJ/mol  (ring opening)
  COC(=N)/C(S)=C(\N)O   Ea = 61 ± 3 kJ/mol; reaction energy -132 ± 3 kJ/mol  (ring opening)
  CO/C(=C\S)NC(N)=O   Ea = 195 ± 3 kJ/mol; reaction energy -129 ± 3 kJ/mol